Addition: 15 computed examples (electronic energies, gas phase; relative to separate molecules; closed-shell steps only; from a machine-learned potential)

(reaction energy; kcal/mol)
COC(=O)OCN(C)C.O=[O+][O-] | COC(=O)OCN(C)COOO | -47.4 ± 0.8
C=CCCOC(=O)OC.F | C=CCCOC(O)(F)OC | 6.4 ± 0.7
C=C=C(F)NS.CCCOC=N | C=C(NCOCCC)/C(F)=N/S | -41.7 ± 0.9
COC(=O)OCCC(=O)O.[SiH4] | COC(O[SiH3])OCCC(=O)O | -19.1 ± 0.8
C=CCOC(=O)OC.NO | C=CCOC(O)(OC)ON | 3.3 ± 0.7
COC(=O)OCP(C)C.[SiH4] | COC(O[SiH3])OCP(C)C | -18.9 ± 0.7
COC(=O)OCC(F)F.c1cc[nH]c1 | CO[C@](O)(OCC(F)F)[C@H]1C=CN=C1 | 23.8 ± 1.0
C=C/C=C/OC.COC(=O)OCCCl | C/C=C\[C@H](OC)[C@H](Cl)COC(=O)OC | -18.5 ± 1.0
C=CC(=C)C.COC(=O)OC | COC(=O)OCCC=C(C)C | -24.0 ± 0.4
C#CP1CCC1.OC/C=C/CS | SC/C=C/CO/C=C/P1CCC1 | -29.5 ± 0.8
COC(=O)OCc1ccccc1.F | COC(=O)OC[C@H]1C=CC=C[C@@H]1F | 21.8 ± 0.9
COC(=O)OC[Si](C)(C)C.[SiH4] | COC(O)([SiH3])OC[Si](C)(C)C | 8.8 ± 0.8
C=CC(=S)C=N.CC/C=N/CN | N=CC(=S)CCCC/C=N/CN | -22.4 ± 0.8
C=CC(=C)OC.COC(=O)OCS | C=C=C(COC(OC)OCS)OC | 37.6 ± 0.9
C=COC.COC(=O)OCCl | COCCC(Cl)OC(=O)OC | -24.5 ± 0.8